Computed reactions, easiest found (gas phase, electronic energies; reactants and products apart; closed-shell steps only; from a machine-learned potential, ±0.5 kcal/mol)

Reactant: CC(C)CO.P
Product: CC(C)COP.[H][H]
Barrier: 64 kcal/mol
Reaction energy: 5 kcal/mol

Reactant: CC(C)CO.P
Product: CC(C)C.OP
Barrier: 94 kcal/mol
Reaction energy: -16 kcal/mol